Calculated reactions (gas phase, electronic energies; relative to separate molecules; closed-shell steps only)

reactant: O/C(Cl)=C1\C=C=COCC1
product: Cl.O=C=C1C=C=COCC1
barrier: 48.1 ± 0.7 kcal/mol

reactant: O/C(Cl)=C1\C=C=COCC1
product: O=C(Cl)C1=CC=COCC1
barrier: 52.6 ± 0.7 kcal/mol

reactant: C#CCl.[C-]#[N+]NC=O
product: O=CN/N=C1C=C\1Cl
barrier: 21.6 ± 0.6 kcal/mol

reactant: C#CCl.[C-]#[N+]NC=O
product: [C-]#[N+]N(C=O)C(=C)Cl
barrier: 54.0 ± 0.6 kcal/mol

reactant: FC1(F)CC1Cl
product: FC/C(F)=C/Cl
barrier: 65.2 ± 2.0 kcal/mol

reactant: FC1(F)CC1Cl
product: FC/C(F)=C\Cl
barrier: 67.0 ± 2.0 kcal/mol

reactant: FC1(F)CC1Cl
product: CC(Cl)=C(F)F
barrier: 76.4 ± 0.4 kcal/mol

reactant: FC1(F)CC1Cl
product: Cl.FC1(F)C=C1
barrier: 79.5 ± 0.4 kcal/mol

reactant: FC1(F)CC1Cl
product: F.FC1=CC1Cl
barrier: 84.0 ± 0.4 kcal/mol

reactant: FC1(F)CC1Cl
product: F.FC1=C(Cl)C1
barrier: 86.7 ± 0.4 kcal/mol

reactant: FC1(F)CC1Cl
product: F[C@@H]1C[C@@]1(F)Cl
barrier: 95.9 ± 0.4 kcal/mol

reactant: CC[C@@H](C)[C@](C)(N)C#N
product: CCC(C)C(C)=N.[C-]#[NH+]
barrier: 47.0 ± 0.6 kcal/mol

reactant: CC[C@@H](C)[C@](C)(N)C#N
product: C=C(C#N)C(C)CC.N
barrier: 75.2 ± 0.6 kcal/mol

reactant: CC[C@@H](C)[C@](C)(N)C#N
product: CC/C(C)=C(/C)C#N.N
barrier: 80.3 ± 0.7 kcal/mol

reactant: CC[C@@H](C)[C@](C)(N)C#N
product: CC[C@H]1CC(=N)[C@@]1(C)N
barrier: 101.1 ± 0.6 kcal/mol

reactant: C=C(C/C=C/C)NN
product: CC1CC/C(=N/N)C1
barrier: 57.9 ± 2.1 kcal/mol

reactant: C=C(C/C=C/C)NN
product: C[C@@H]1C[C@@]2(NN)C[C@@H]12
barrier: 60.7 ± 0.6 kcal/mol

reactant: CC(=O)[n+]1ccccc1CF
product: C/C(O)=[n+]1\cccc\c1=C\F
barrier: 47.1 ± 0.8 kcal/mol

reactant: CC(=O)[n+]1ccccc1CF
product: C=C(O)[n+]1ccccc1CF
barrier: 76.7 ± 0.8 kcal/mol